Computed reactions, easiest found (gas phase, no zero-point energy; products apart; closed-shell steps only; from a machine-learned potential, ±3 kJ/mol)

**COC(=O)c1ccc(Br)s1**
* COC1=C2SC(Br)=CC2O1, barrier 314 kJ/mol, ΔE 290 kJ/mol  (ring closure (ring of 4))
* C=O.O=C=C1CC=C(Br)S1, barrier 353 kJ/mol, ΔE 259 kJ/mol  (loss of formaldehyde)
* O=C1OC[C@]12C=C[C@H](Br)S2, barrier 383 kJ/mol, ΔE 84 kJ/mol
* COC(=O)C=C=CC(=S)Br, barrier 436 kJ/mol, ΔE 183 kJ/mol
* COC(=O)C(=S)C=C=CBr, barrier 471 kJ/mol, ΔE 221 kJ/mol